Loss of methanethiol: 12 computed examples (electronic energies, gas phase; products apart; closed-shell steps only)

barrier, reaction energy in kcal/mol
CSC(N)C(=O)NCc1cccs1>>CS.N=CC(=O)NCc1cccs1  58 ± 2  +20 ± 1
CSC(N)C(=O)NCCCl>>CS.N=CC(=O)NCCCl  51 ± 2  +20 ± 1
CS[C@]1(F)NS[C@@H](C)S1>>CC1SN=C(F)S1.CS  58 ± 1  +12 ± 1
CSC1(C)CO1>>C=C1CO1.CS  77 ± 1  +33 ± 1
CC(C)(C)C(CS)NN>>CC(C)(C)/C=N\N.CS  82 ± 2  +14 ± 1
CSCNC(=O)CN>>C=NC(=O)CN.CS  60 ± 1  +35 ± 1
CCB(N)C(C)SC>>C=CB(N)CC.CS  69 ± 2  +24 ± 1
CSCNC(=O)C(N)F>>C=NC(=O)C(N)F.CS  57 ± 1  +34 ± 1
CSC(N)C(=O)NCS>>CS.N=CC(=O)NCS  52 ± 2  +20 ± 1
CSCNC(=O)C(N)Cl>>C=NC(=O)C(N)Cl.CS  53 ± 1  +33 ± 1
CCOC(N)(F)SC>>CCOC(=N)F.CS  51 ± 1  +12 ± 1
CSC/C(O)=C(/C)N[SiH3]>>C=C(O)/C(C)=N/[SiH3].CS  42 ± 1  +22 ± 1